Loss of dimethylamine: 4 computed examples (gas phase, electronic energies; products apart; closed-shell steps only; ±0.6 kcal/mol)

barrier, reaction energy in kcal/mol
CC(C)C(=N)N(C)C | CC(C)=C=N.CNC | 75 | 38
CC(C)C(=N)N(C)C | CC(C)C#N.CNC | 60 | 11
C=C(C)C(O)(NC)N(C)C | C=C(C)C(=O)NC.CNC | 36 | -4
C[C@H](Cl)O[C@@H](C)N(C)C | C=COC(C)Cl.CNC | 68 | 26